Computed reactions, easiest found (electronic energies, gas phase; relative to separate molecules; from a machine-learned potential, ±0.8 kcal/mol)

C#C[C@@H](O)C1=C=CCC[C@@H]1F

| product | barrier (kcal/mol) | reaction energy (kcal/mol) |
|---|---|---|
| C#C[C@H]1O[C@@]12C=CCC[C@@H]2F | 30 | -33 |
| C#C/C(O)=C1\C=CCCC1F | 46 | -54 |

C=C=C1OC(=C)P1.CSC1C=CS1

| product | barrier (kcal/mol) | reaction energy (kcal/mol) |
|---|---|---|
| C=C=C1O[C@@](C)([C@H]2C=C(SC)S2)P1 | 38 | -32 |